Calculated reactions, lowest barriers found (gas phase, electronic energies; products apart; closed-shell steps only)

**Fc1ccno1**

| product | reaction energy (kcal/mol) | barrier (kcal/mol) |
|---|---|---|
| N=C=CC(=O)F | -22.7 ± 0.4 | 47.9 ± 2.0 |
| F[C@]12ON3[C@H]1[C@@H]32 | 94.8 ± 0.4 | 132.3 ± 2.0 |

* * *

**C/C=C(/CC)OC(C)(N)N**

| product | reaction energy (kcal/mol) | barrier (kcal/mol) |
|---|---|---|
| CC(=N)N.CCC(=O)CC | -5.8 ± 0.7 | 25.6 ± 0.7 |
| C/C=C(/CC)OC(C)=N.N | 7.5 ± 0.7 | 56.9 ± 0.7 |
| CC(N)(N)O.CC=C=CC | 26.6 ± 0.7 | 81.6 ± 0.7 |
| C.C/C=C(/CC)OC(=N)N | 5.7 ± 0.7 | 90.5 ± 0.7 |

* * *

**C#CCc1cc(OC(C)=O)on1**

| product | reaction energy (kcal/mol) | barrier (kcal/mol) |
|---|---|---|
| C#CC1N/C1=C\C(=O)OC(C)=O | 7.5 ± 0.8 | 60.3 ± 0.8 |
| C#CCc1cc(O)on1.C=C=O | 32.6 ± 0.8 | 61.4 ± 0.8 |
| CC(=O)Oc1cc2cccn2o1 | -12.7 ± 0.9 | 74.2 ± 0.8 |

* * *

**C[C@@H]1C[C@@H](P)[C@]1(C)F**

| product | reaction energy (kcal/mol) | barrier (kcal/mol) |
|---|---|---|
| C[C@H](CC=P)[C@@H](C)F | 0.3 ± 0.6 | 72.8 ± 0.6 |
| C=C(F)C(C)CCP | 1.4 ± 0.6 | 97.9 ± 0.6 |

* * *

**CC(C)(C)c1cc(CCO)no1**

| product | reaction energy (kcal/mol) | barrier (kcal/mol) |
|---|---|---|
| CC(C)(C)C1=CC2(CCO2)NO1 | 37.9 ± 0.8 | 64.9 ± 0.8 |
| C=Cc1cc(C(C)(C)C)on1.O | 14.0 ± 0.8 | 70.2 ± 0.8 |
| CC(C)(C)[C@@H]1ON=C2CCO[C@H]21 | 25.1 ± 0.8 | 93.5 ± 0.9 |
| C=O.Cc1cc(C(C)(C)C)on1 | 20.2 ± 0.8 | 95.8 ± 0.8 |
| CC(C)(C)C1=C=C(CCO)NO1 | 60.1 ± 0.8 | 109.0 ± 0.8 |

* * *

**C/C=C/C(N)(F)OC**

| product | reaction energy (kcal/mol) | barrier (kcal/mol) |
|---|---|---|
| C/C=C/C(=N)OC.F | 5.5 ± 0.6 | 34.1 ± 0.6 |
| C=O.CC/C=C(\N)F | 21.0 ± 0.6 | 54.8 ± 0.6 |
| C/C=C/C(=N)F.CO | 15.3 ± 0.6 | 58.1 ± 0.6 |
| C=CC.COC(=N)F | 15.6 ± 0.6 | 98.6 ± 0.6 |